Calculated reactions, lowest barriers found (gas phase, no zero-point energy; products apart, ions in contact)

CCC(N)/N=C\Cl

| product | barrier (kcal/mol) | reaction energy (kcal/mol) |
|---|---|---|
| C#N.CCC=[NH2+].[Cl-] | 24.1 ± 0.5 | +6.5 ± 0.5 |
| CCC1N=CN1.Cl | 51.4 ± 0.5 | +25.3 ± 0.5 |
| C=C.N/C=N/CCl | 55.7 ± 0.5 | +20.0 ± 0.5 |
| C=NC(N)(Cl)CC | 56.4 ± 0.6 | +0.6 ± 0.5 |
| Cl.NC1CCC=N1 | 63.2 ± 0.5 | +1.6 ± 0.5 |

---

CC1=C=C[C@@H](Cl)[C@H](C)C1

| product | barrier (kcal/mol) | reaction energy (kcal/mol) |
|---|---|---|
| CC1=C=CC=C(C)C1.Cl | 48.1 ± 0.6 | +16.3 ± 0.6 |
| CC1=C=C=CC(C)C1.Cl | 54.5 ± 2.1 | +40.9 ± 0.6 |